Calculated reaction energies (electronic energies, gas phase; relative to separate molecules; ±0.7 kcal/mol)

reaction, reaction energy (kcal/mol)
C1=C2NC12.CC1PSN1C>>C[C@H]1N(C)SP1[C@H]1C=CN1,-76.1
C1=C2NC12.CC1PSN1C>>C[C@H]1N(C)SP1[C@]12C[C@H]1N2,-54.7